Calculated reactions, lowest barriers found (gas phase, no zero-point energy; products apart; closed-shell steps only; machine-learned potential, ±0.7 kcal/mol)

Reactions of CONC(OC)SC(=O)O
- CONC(S)OC.O=C=O: energy change -5.8 kcal/mol, activation energy 44.5 kcal/mol  (loss of carbon dioxide)
- CO.CO/N=C\SC(=O)O: energy change 5.0 kcal/mol, activation energy 62.2 kcal/mol  (loss of methanol)